Isomers by computed energy, kcal/mol (gas phase, electronic energies; best shapes found; from a machine-learned potential, ±0.6 kcal/mol)

isomer,energy
N#Cc1ccc(CC=C=O)cc1,0
N#Cc1ccc(/C=C\[C]O)cc1,52
N#C[C@@]12C=C[C@]3(C=C1)C[C@H]3C2=O,62

isomer,energy
CC(=O)/C(F)=C(/C)O,0
CC(=O)C(F)C(C)=O,2
CC(=O)O/C(C)=C/F,6
C=C(O)C(F)C(C)=O,14
C=C1O[C@](C)(O)[C@@H]1F,24

isomer,energy
C/N=C(\S)C(=O)CCO,0
OC1=C(S)NCOCC1,5
OC1CCOCN=C1S,9
C=N/C(S)=C(/O)CCO,11
C/N=C(S)\C(O)=C\CO,16
OCCC1(O)CN=C1S,19

isomer,energy
C[C@H]1C[C@H](Cl)CC[C@@H]1F,0
C[C@H]1C[C@H](Cl)C[C@@H]1CF,9
C[C@H]1CC[C@H](Cl)[C@@H]1CF,9

isomer,energy
C[C@@H]1[C@@H](C)NC[C@H]1C,0
C=C(C)[C@H](C)[C@@H](C)N,10
C=C(C)C(N)C(C)C,13
C[C@H]1NC(C)(C)[C@@H]1C,13

isomer,energy
N#CCC1CCC(=O)OC1=O,0
N#CCC1=CCC(O)OC1=O,14
N#CCC1=C(O)OC(=O)CC1,16
N#CCC(=C=O)CCC(=O)O,22
C=C(O)OC(=O)C(=C)CC#N,38
N=C1CC(=C=O)CC=C(O)O1,51
O=C=C1C=C=NC(O)(O)CC1,68